Calculated reactions, lowest barriers found (electronic energies, gas phase; reactants and products apart; closed-shell steps only; ±0.03 eV)

product, barrier, reaction energy (eV)

Reactions of C=C(C)O/C=C/Cl
C=C=C.O=CCCl	2.72	1.04
C#CCl.CC(C)=O	2.89	1.02

Reactions of Cc1ccc[nH]1.OC/C=C1/BN1
CC1=CC[C@H]([C@H](CO)C2=NB2)N1	1.52	-0.52

Reactions of C=C(C)[BH2-][N+]1(F)CCC1=O
C=C(C)BNCCC(=O)F	0.78	-4.41
C=C1[BH2-][N+]2(F)CCC2(O)C1	1.30	-0.49
C=C(C)BN1CCC1=O.F	1.40	-3.50